Calculated reaction energies (electronic energies, gas phase)

reactant: C=C1[C:1](=C=[NH:2])[CH:3]1[NH2:4]
product: C=C([C:1]#C[NH2:2])[CH:3]=[NH:4]
bonds: broken C1–C3, N4–H5; formed N2–H5
reaction energy: -91 ± 2 kJ/mol

reactant: N=C=[C:2]1C(=[CH2:1])[CH:3]1[NH2:4]
product: N=C=[C:2]=C([CH3:1])[CH:3]=[NH:4]
bonds: broken C2–C3, N4–H5; formed C1–H5
reaction energy: -92 ± 2 kJ/mol

reactant: N[CH:4]1C(=[CH2:1])[C:2]1=C=[NH:3]
product: N/[CH:4]=C1\[CH2:1][NH:3]C#[C:2]1
bonds: broken C2–C4; formed C1–N3
reaction energy: +180 ± 9 kJ/mol